Computed reactions and their energies (gas phase, electronic energies; products apart; closed-shell steps only; ±1.8 kJ/mol)

CCC(C)(N)N
→ CCC(C)=N.N: energy change 44 kJ/mol
→ C=C(N)CC.N: energy change 62 kJ/mol
→ C[CH-]C(C)(N)[NH3+]: energy change 316 kJ/mol
→ C.CCC(=N)N: energy change 25 kJ/mol
→ CC.CC(=N)N: energy change 31 kJ/mol
→ CCC1(N)CN1.[H][H]: energy change 201 kJ/mol